Calculated relative energies of isomers, kcal/mol (electronic energies, gas phase; best shapes found)

CC(C)C1CCC1=S < C=C(S)C(=C)C(C)C < CC(C)C1=C(S)CC1
0.0, 1.6 ± 0.6, 4.3 ± 0.6

---

CO[C@@H]1CN=C[C@H](O)C1 < C=NCC(O)/C=C/OC < CO[C@@H]1[C@H]2CN1C[C@H]2O
0.0, 18.8 ± 0.6, 20.4 ± 0.6

---

O=C1N[C@@H](CCl)[C@@H]1O < OC1=N[C@@H](CCl)[C@@H]1O < NC(CCl)C(O)=C=O < O/C=C(/O)N/C=C/Cl < [O-]C(=C/O)/[NH+]=C\CCl < [O-][C@@H]1C(O)=[NH+][C@H]1CCl
0.0, 15.3 ± 0.6, 22.8 ± 0.6, 25.7 ± 0.6, 39.4 ± 2.1, 50.8 ± 0.6

---

O=C[C@@]1(Cl)C(=O)NC[C@H]1Cl < C=C(Cl)C(Cl)(C=O)C(N)=O < N=C1OC[C@@H](Cl)[C@@]1(Cl)C=O < C=C(Cl)C(Cl)(C=O)C(=N)O < C=C(Cl)[C@@]1(Cl)C(=N)O[C@H]1O
0.0, 13.3 ± 0.7, 17.9 ± 0.7, 27.5 ± 0.7, 34.0 ± 0.7

---

CCC(C)(C=O)NO < C/C=C(/C)C(O)NO < CC[C@@]1(C)[C@H](O)N1O
0.0, 7.4 ± 0.6, 15.6 ± 0.6

---

C=C1CNC/C1=C(\C)Cl < C=C=C(CN=C)C(C)Cl < C=NCCC#CC(C)Cl < CC(Cl)C1=C=CCNC1 < C=N[C@@H]1C(C)=C1[C@@H](C)Cl < C#C[C@@]1([C@@H](C)Cl)CN1C
0.0, 25.6 ± 0.6, 26.9 ± 0.6, 33.4 ± 0.6, 36.5 ± 0.6, 39.6 ± 0.6

---

CC1CNC1=O < CC1CN=C1O < CC(=C=O)CN < CC1=C(O)NC1 < C=[NH+]/C([O-])=C\C
0.0, 15.9 ± 0.4, 17.4 ± 0.4, 31.3 ± 0.4, 40.1 ± 0.5

---

NC(=O)[C@@H]1C(=O)N[C@@H]1CCO < NC(=O)C(=C=O)C(N)CCO < NC(=O)[C@@H]1C(O)=N[C@@H]1CCO < NC(=O)C1=C(O)NC1CCO < N=C1O[C@H]1[C@@H](CCO)NC=O
0.0, 15.4 ± 0.8, 19.9 ± 0.8, 28.3 ± 0.8, 43.0 ± 0.8

---

C#CCCC(N=C=O)C(F)F < C#CC[C@@H]1C(=O)N[C@@H]1C(F)F < C#CC[C@@H]1C(O)=N[C@@H]1C(F)F < C#CC[C@H]1[C@@H](C(F)F)N1C=O < O=C1C2=CN[C@H](C(F)F)[C@@H]1C2 < C#CC/C=C([O-])/[NH+]=C\C(F)F < FC(F)[C@H]1N[C@@H]2OC=C=C[C@H]21
0.0, 8.7 ± 0.8, 23.9 ± 0.8, 31.9 ± 0.8, 38.2 ± 0.8, 56.1 ± 0.8, 67.7 ± 0.8

---

C[C@@H](Cl)C(=O)[C@H](F)Br < C/C(Cl)=C(/O)C(F)Br < CC(Cl)/C(O)=C(\F)Br < O[C@@]1([C@H](F)Br)C[C@@H]1Cl
0.0, 5.3 ± 0.6, 10.1 ± 0.6, 17.1 ± 0.6